Lowest calculated barriers found (gas phase, no zero-point energy; products apart; closed-shell steps only; machine-learned potential, ±0.5 kcal/mol)

From C[C+](C)C(C)S(C)(=O)=O

| product | barrier (kcal/mol) | reaction energy (kcal/mol) |
|---|---|---|
| CC1(C)CCS(C)(=O)=[O+]1 | 124 | -26 |

* * *

From C[C@H]1[C@@H]2CCC[C@]12O

| product | barrier (kcal/mol) | reaction energy (kcal/mol) |
|---|---|---|
| CC1CCCCC1=O | 66 | -26 |
| CCC1CCCC1=O | 71 | -22 |
| C[C@@H]1C2=CCC[C@H]21.O | 90 | 49 |
| CCC[C@@H]1C(=O)[C@H]1C | 92 | 19 |